Isomers by computed energy, kJ/mol (gas phase, no zero-point energy; best shapes found)

| isomer | energy |
|---|---|
| F/C=C\CC=S | 0 |
| F/C=C/CC=S | 3 ± 2 |
| F[C@@H]1C[C@@H]2S[C@H]12 | 10 ± 2 |
| F[C@H]1S[C@H]2C[C@@H]12 | 24 ± 2 |
| FC(S)C1C=C1 | 132 ± 2 |

| isomer | energy |
|---|---|
| COC1(C)C=COC1 | 0 |
| C=C1OCC1(C)OC | 71 ± 1 |
| C#CC(C)(CO)OC | 107 ± 1 |

| isomer | energy |
|---|---|
| CN/C=C(/C)C(=O)S | 0 |
| CN/C=C(/C)C(O)=S | 1 ± 2 |
| C/N=C/C(C)C(=O)S | 29 ± 2 |
| CS/C(O)=C(/C)C=N | 63 ± 2 |
| C/N=C/C(C)=C(/O)S | 79 ± 2 |

| isomer | energy |
|---|---|
| COC1C=CC#CCC1 | 0 |
| C=C=C=CC/C=C/OC | 11 ± 2 |
| C=C=C=C[C@H]1C[C@@H]1OC | 45 ± 2 |
| CC#C[C@H]1[C@H]2C[C@@]12OC | 88 ± 2 |

| isomer | energy |
|---|---|
| BC/C=C/C(=O)C(C)O | 0 |
| BC/C=C/[C@]1(O)O[C@H]1C | 86 ± 3 |
| C[C@H](O)/C(O)=C/[C@@H]1BC1 | 95 ± 3 |

| isomer | energy |
|---|---|
| C/C=C1\N=CCC1F | 0 |
| C=CC1=NCCC1F | 8 ± 2 |
| CCC1=NC=CC1F | 22 ± 2 |
| C=C/N=C1/[C@H](C)[C@H]1F | 193 ± 2 |

| isomer | energy |
|---|---|
| CC1=[O+]CCO1 | 0 |
| C=COC(C)=[OH+] | 67 ± 1 |
| CC(=O)[O+]1CC1 | 170 ± 1 |
| C=C(O)[O+]1CC1 | 264 ± 1 |

| isomer | energy |
|---|---|
| CC1(C(N)OO)CNC1 | 0 |
| CN1C[C@]1(C)[C@H](N)OO | 18 ± 3 |
| CC1(C(N)[OH+][O-])CNC1 | 163 ± 3 |

| isomer | energy |
|---|---|
| CCCC(C)(F)C(N)=O | 0 |
| C[C@H]1C[C@](C)(F)[C@@H](N)O1 | 74 ± 3 |
| C/C=C/[C@](C)(F)[C@@H](N)O | 118 ± 3 |
| C[C@H](O)C[C@](C)(F)C=N | 123 ± 3 |
| C/C=C\[C@](C)(F)[C@@H](N)O | 128 ± 3 |

| isomer | energy |
|---|---|
| C=N[C@]1(C)NC[C@H](OC)S1 | 0 |
| C=NC(C)(NCC=O)SC | 14 ± 3 |
| C/N=C(/C)SC(C=N)OC | 35 ± 3 |
| C=NC(C)(N=C)SCOC | 90 ± 3 |